Isomers by computed energy, kcal/mol (electronic energies, gas phase; best shapes found)

[SiH3]c1coc(Cl)c1 < [SiH3]O/C=C/C#CCl < O=CC=C=C([SiH3])Cl < O=CC(Cl)=C=C[SiH3] < O=CC([SiH3])C#CCl < O/C=C(\[SiH3])C#CCl < [SiH3]C1=C=C(Cl)OC1
0.0, 22.9 ± 0.5, 27.7 ± 0.5, 27.8 ± 0.5, 38.4 ± 0.5, 40.5 ± 0.5, 66.5 ± 0.5

---

CCC(C=O)(OC)C(C)C < CO[C@@]1(C(C)C)CC[C@H]1O < C=CC(CO)(OC)C(C)C
0.0, 10.6 ± 0.4, 13.8 ± 0.4

---

CS(=O)(=O)C1CC=CSC1 < C=CCC(C=S)S(C)(=O)=O < C=CCS/C=C/S(C)(=O)=O < C=CCSCC1CS1(=O)=O < CC1CSC=C=S(C)(=O)O1 < C=CCS/C=C/S(=C)(=O)O
0.0, 22.6 ± 0.7, 23.6 ± 0.7, 42.9 ± 0.7, 63.3 ± 0.7, 70.9 ± 0.7

---

C=CC([SiH3])S/C=C/c1cccs1 < [SiH3]/C=C/CC(C=S)c1cccs1 < C=CC([SiH3])SC=C=C1C=CCS1
0.0, 0.9 ± 0.8, 31.8 ± 0.8

---

F/C=C\CC(S)C=S < F/C=C/CC(S)C=S < C=CC(F)SCC=S < C=CC(F)S/C=C/S
0.0, 1.5 ± 0.6, 2.7 ± 0.6, 2.8 ± 0.6

---

CC1CC=C(N(C)C)S1 < CN(C)C1=CCCCS1 < CN(C)/C=C/CCC=S < C=CSC(C=C)N(C)C
0.0, 2.0 ± 0.6, 21.1 ± 0.6, 28.1 ± 0.6

---

C1=CSCCC1 < C=CCC1CS1 < C=CCCC=S < C=CCSC=C
0.0, 18.8 ± 0.4, 21.7 ± 0.4, 23.7 ± 0.4

---

C=C/C=C/C(C=C)=C/O < C[C@@H]1/C(=C\O)[C@H]2[C@@H]3[C@H]2[C@@H]31 < C/C=C(\C=O)[C@@H]1[C@@H]2C[C@@H]21 < C=C/C(=C\O)[C@@H]1[C@@H]2C[C@@H]21
0.0, 16.1 ± 0.4, 23.0 ± 0.4, 31.2 ± 0.4

---

NC1CC=C(C(F)(F)F)SC1 < C=CC(S/C=C/N)C(F)(F)F < NC(C=S)C/C=C/C(F)(F)F < C=CC(SCC=N)C(F)(F)F
0.0, 19.2 ± 0.8, 19.9 ± 0.8, 20.0 ± 0.8

---

CC(C)(S)C1CS1 < CC(C)(S)/C=C/S < C=C(S)C(C)(C)S < CC1(C)[SH+]CC1[S-]
0.0, 4.1 ± 0.5, 4.8 ± 0.5, 48.4 ± 0.5